Lowest calculated barriers found (electronic energies, gas phase; reactants and products apart; closed-shell steps only)

Reactant: NCC1=C(Cl)N1
Product: N=C(Cl)/C=C/N
Barrier: 65 ± 2 kJ/mol
Reaction energy: -301 ± 2 kJ/mol

Reactant: NCC1=C(Cl)N1
Product: C=N.ClC1=[C-][NH2+]1
Barrier: 185 ± 2 kJ/mol
Reaction energy: 153 ± 2 kJ/mol

Reactant: NCC1=C(Cl)N1
Product: N/C=C1N=C/1Cl.[H][H]
Barrier: 225 ± 2 kJ/mol
Reaction energy: 52 ± 2 kJ/mol

Reactant: CC(=S)/C=C(/C(O)=S)N(C)C
Product: CC(=S)CC(C(=O)[S-])=[N+](C)C
Barrier: 114 ± 3 kJ/mol
Reaction energy: -4 ± 3 kJ/mol

Reactant: CCC1C=CC1.NC1(Br)C=CC1
Product: CCC1=C[C@H]([C@H]2CC[C@@]2(N)Br)C1
Barrier: 115 ± 4 kJ/mol
Reaction energy: -149 ± 4 kJ/mol

Reactant: CCC1C=CC1.NC1(Br)C=CC1
Product: CC[C@H]1C=C[C@@H]1[C@@H]1C[C@@](N)(Br)C1
Barrier: 131 ± 4 kJ/mol
Reaction energy: -134 ± 4 kJ/mol

Reactant: C=C=C(N=C=O)N(C)N
Product: C#C/C(=N\C=O)N(C)N
Barrier: 154 ± 3 kJ/mol
Reaction energy: 25 ± 3 kJ/mol

Reactant: C=C=C(N=C=O)N(C)N
Product: C=C=C1N=C(O)NN1C
Barrier: 209 ± 3 kJ/mol
Reaction energy: -11 ± 3 kJ/mol

Reactant: C=C=C(N=C=O)N(C)N
Product: CN(N)C1=NC(=O)C=C1
Barrier: 304 ± 3 kJ/mol
Reaction energy: -135 ± 3 kJ/mol

Reactant: CC1(CC=N)CCO1
Product: C#N.C=C(C)CCO
Barrier: 235 ± 2 kJ/mol
Reaction energy: 11 ± 2 kJ/mol

Reactant: CC1(CC=N)CCO1
Product: C/C(=C/C=N)CCO
Barrier: 246 ± 2 kJ/mol
Reaction energy: -41 ± 2 kJ/mol

Reactant: CC1(CC=N)CCO1
Product: C=C(C)CC=N.C=O
Barrier: 250 ± 2 kJ/mol
Reaction energy: 58 ± 2 kJ/mol

Reactant: CC1(CC=N)CCO1
Product: C=C(CC=N)CCO
Barrier: 259 ± 2 kJ/mol
Reaction energy: -16 ± 2 kJ/mol

Reactant: CC1(CC=N)CCO1
Product: C=C.CC(=O)CC=N
Barrier: 277 ± 2 kJ/mol
Reaction energy: 20 ± 2 kJ/mol

Reactant: CC1(CC=N)CCO1
Product: CC1(CC=N)[CH-]C[OH+]1
Barrier: 391 ± 2 kJ/mol
Reaction energy: 374 ± 2 kJ/mol

Reactant: CC1(CC=N)CCO1
Product: C/C(=C\CO)CC=N
Barrier: 400 ± 2 kJ/mol
Reaction energy: -14 ± 2 kJ/mol

Reactant: CC1(CC=N)CCO1
Product: C#N.CC1(C)CCO1
Barrier: 423 ± 3 kJ/mol
Reaction energy: 34 ± 2 kJ/mol

Reactant: S=C/N=C1\CN1
Product: N=C1CSC=N1
Barrier: 63 ± 2 kJ/mol
Reaction energy: -204 ± 2 kJ/mol

Reactant: S=C/N=C1\CN1
Product: C1=NC2(CN2)S1
Barrier: 66 ± 2 kJ/mol
Reaction energy: -15 ± 2 kJ/mol

Reactant: S=C/N=C1\CN1
Product: CC(=N)N=C=S
Barrier: 155 ± 2 kJ/mol
Reaction energy: -203 ± 2 kJ/mol

Reactant: S=C/N=C1\CN1
Product: S/C=N\C1=CN1
Barrier: 187 ± 2 kJ/mol
Reaction energy: 133 ± 2 kJ/mol

Reactant: C/C(=N\O)[C@H]1[C@H](C)[SiH2][C@H]1O
Product: C/C(=C/C(C)[SiH2]C=O)NO
Barrier: 125 ± 3 kJ/mol
Reaction energy: 33 ± 3 kJ/mol

Reactant: C/C(=N\O)[C@H]1[C@H](C)[SiH2][C@H]1O
Product: C/C(CC(C)[SiH2]C=O)=N\O
Barrier: 347 ± 3 kJ/mol
Reaction energy: -24 ± 3 kJ/mol

Reactant: C=C1C(=O)CNN1C=C=O
Product: C=C(/N=C\C=O)C(=O)C=N
Barrier: 199 ± 9 kJ/mol
Reaction energy: -63 ± 3 kJ/mol

Reactant: C=C1C(=O)CNN1C=C=O
Product: C=C1C(=O)C=[NH+]N1/C=C/[O-]
Barrier: 253 ± 9 kJ/mol
Reaction energy: 96 ± 9 kJ/mol

Reactant: C=C1C(=O)CNN1C=C=O
Product: C=C1C([O-])=CN[NH+]1C=C=O
Barrier: 283 ± 3 kJ/mol
Reaction energy: 211 ± 3 kJ/mol

Reactant: C=C1C(=O)CNN1C=C=O
Product: C=C1C(=O)CN2C(=O)CN12
Barrier: 296 ± 3 kJ/mol
Reaction energy: -70 ± 3 kJ/mol

Reactant: C=C1C(=O)CNN1C=C=O
Product: C=C1N(C=C=O)N2CC12O
Barrier: 376 ± 3 kJ/mol
Reaction energy: 154 ± 3 kJ/mol

Reactant: F[C@]12CC(=S)C[C@@]1(F)C2
Product: C=C1CC(=S)CC1(F)F
Barrier: 237 ± 3 kJ/mol
Reaction energy: -78 ± 3 kJ/mol

Reactant: F[C@]12CC(=S)C[C@@]1(F)C2
Product: F[C@]12CC(S)=C[C@@]1(F)C2
Barrier: 259 ± 3 kJ/mol
Reaction energy: 14 ± 3 kJ/mol

Reactant: F[C@]12CC(=S)C[C@@]1(F)C2
Product: C=C(S)CC1(F)C=C1F
Barrier: 311 ± 3 kJ/mol
Reaction energy: 169 ± 3 kJ/mol

Reactant: F[C@]12CC(=S)C[C@@]1(F)C2
Product: F.FC12C=C1CC(=S)C2
Barrier: 344 ± 3 kJ/mol
Reaction energy: 187 ± 3 kJ/mol

Reactant: F[C@]12CC(=S)C[C@@]1(F)C2
Product: CC1(F)CC(=S)C=C1F
Barrier: 347 ± 3 kJ/mol
Reaction energy: -91 ± 3 kJ/mol

Reactant: C[C@H]1NC[C@H]1O.NC(O)C1=NC1
Product: [CH2-]/N=C(/C(N)O)[NH+]1CC(O)C1C
Barrier: 202 ± 4 kJ/mol
Reaction energy: 0 ± 4 kJ/mol

Reactant: C/C(F)=C\C(C)(N)F
Product: CC(=N)/C=C(\C)F.F
Barrier: 182 ± 2 kJ/mol
Reaction energy: 52 ± 2 kJ/mol

Reactant: C/C(F)=C\C(C)(N)F
Product: C=C(N)/C=C(\C)F.F
Barrier: 183 ± 2 kJ/mol
Reaction energy: 70 ± 2 kJ/mol

Reactant: C/C(F)=C\C(C)(N)F
Product: CC(N)=C=C(C)F.F
Barrier: 203 ± 2 kJ/mol
Reaction energy: 130 ± 2 kJ/mol

Reactant: C/C(F)=C\C(C)(N)F
Product: C=C=CC(C)(N)F.F
Barrier: 310 ± 2 kJ/mol
Reaction energy: 113 ± 2 kJ/mol

Reactant: C/C(F)=C\C(C)(N)F
Product: CC#CC(C)(N)F.F
Barrier: 312 ± 2 kJ/mol
Reaction energy: 113 ± 2 kJ/mol

Reactant: C/C(F)=C\C(C)(N)F
Product: C[C@H](F)[C@H]1N[C@@]1(C)F
Barrier: 343 ± 2 kJ/mol
Reaction energy: 65 ± 2 kJ/mol

Reactant: C/C(F)=C\C(C)(N)F
Product: C=C(C)F.CC(=N)F
Barrier: 348 ± 9 kJ/mol
Reaction energy: 65 ± 2 kJ/mol

Reactant: N=C(F)P(O)/C=C\O
Product: N=C(F)/P=C\C=O.O
Barrier: 135 ± 2 kJ/mol
Reaction energy: 141 ± 2 kJ/mol